Calculated reactions, lowest barriers found (gas phase, electronic energies; products apart; machine-learned potential, ±0.03 eV)

Reactions of CC1(C)CO/C(=N/CO)O1

| product | reaction energy (eV) | barrier (eV) | kind |
|---|---|---|---|
| C=O.CC1(C)COC(=N)O1 | 0.66 | 2.05 | loss of formaldehyde |
| C=C(C)COC(=O)NCO | -0.45 | 2.39 |  |
| CC(=O)CO/C(C)=N/CO | 0.30 | 4.30 |  |